Calculated reactions, lowest barriers found (gas phase, no zero-point energy; products apart; closed-shell steps only; machine-learned potential, ±3 kJ/mol)

**C=C(C)[C@@](F)(CC)[C@](C)(F)P**
→ C=C(C)C(F)(CC)C(=C)P.F: ΔE 47 kJ/mol   barrier 250 kJ/mol  (loss of hydrogen fluoride)
→ C=C(C)/C(=C/C)C(C)(F)P.F: ΔE 57 kJ/mol   barrier 253 kJ/mol  (loss of hydrogen fluoride)
→ CC[C@]1(F)[C@H](C)CP[C@@]1(C)F: ΔE -91 kJ/mol   barrier 350 kJ/mol
→ C[C@H]1CCC[C@@]1(F)[C@](C)(F)P: ΔE -72 kJ/mol   barrier 438 kJ/mol
→ CC[C@]1(F)[C@H](C)CC[C@@]1(F)P: ΔE -76 kJ/mol   barrier 443 kJ/mol